Loss of methanol: 6 computed examples (electronic energies, gas phase; products apart; closed-shell steps only; ±2 kJ/mol)

(reaction energy, barrier; kJ/mol)
CCC(OC)/C(C)=C\S>>CC/C=C(\C)C=S.CO  +50  119
COC1(O)CN=C(N)C1>>CO.NC1=NCC(=O)C1  +46  183
COC1(N)C=CC1>>CO.N=C1C=CC1  +55  230
COC1(N)CBC1>>CO.N=C1CBC1  +78  239
CO[C@H]1CC=N[C@]1(C#N)OC>>CO.COC1(C#N)C=CC=N1  +79  263
CON(C)C(=O)Cl>>C=NC(=O)Cl.CO  -42  268